Calculated reactions, lowest barriers found (electronic energies, gas phase; products apart, ions in contact)

Start: O=NCOC1=CC=C(F)C1
- C=NOC1C=C(F)CC1=O: activation energy 109 ± 3 kJ/mol   energy change -103 ± 3 kJ/mol
- O=NCOC1C=CC(F)=C1: activation energy 166 ± 3 kJ/mol   energy change 28 ± 3 kJ/mol
- O=NCOC1=CC(F)C=C1: activation energy 173 ± 3 kJ/mol   energy change 14 ± 3 kJ/mol
- C=[N+]=O.[O-]C1=CC=C(F)C1: activation energy 183 ± 9 kJ/mol   energy change 83 ± 9 kJ/mol
- O/N=C/OC1=CC=C(F)C1: activation energy 269 ± 3 kJ/mol   energy change -70 ± 3 kJ/mol

---

Start: CC[C@H](C)[C@@](N)(F)CN
- CCC(C)C(=N)CN.F: activation energy 163 ± 3 kJ/mol   energy change 62 ± 3 kJ/mol
- CCC(C)/C(N)=C/N.F: activation energy 339 ± 3 kJ/mol   energy change 70 ± 3 kJ/mol